[R]C=CCOC=C (loss of ketene): computed barriers against R (gas phase, electronic energies; products apart; closed-shell steps only; lowest routes found; ±0.5 kcal/mol)

R = methyl: C=COC/C=C/C → C=C=O.C=CCC

| R | barrier (kcal/mol) | reaction energy (kcal/mol) |
|---|---|---|
| cyano | 55 | +5 |
| methoxymethyl | 52 | +5 |
| methylthio | 49 | +5 |
| dimethylamino | 45 | +11 |
| amino | 46 | +10 |
| bromo | 53 | +3 |
| dihydroxyboryl | 52 | +3 |
| hydroxy | 51 | +10 |
| ethynyl | 53 | +7 |
| fluoromethyl | 50 | +3 |
| 2-oxopropyl | 51 | +5 |
| 2-thienyl | 51 | +9 |
| 2-hydroxyethyl | 52 | +6 |
| fluoro | 53 | +6 |
| methoxy | 50 | +11 |
| methyl | 50 | +6 |
| chloromethyl | 52 | +5 |
| dimethylphosphino | 51 | +5 |
| cyclopropyl | 49 | +6 |
| silyl | 52 | +5 |
| allyl | 52 | +6 |
| H | 51 | +3 |